Calculated relative energies of isomers, kcal/mol (electronic energies, gas phase; best shapes found; machine-learned potential, ±0.7 kcal/mol)

isomer,energy
CN(NC(N)=O)C(C)(O)Br,0
CN(/N=C(\N)O)C(C)(O)Br,13
CN(NC(=N)O)C(C)(O)Br,15
CN([NH2+]C(=N)[O-])C(C)(O)Br,31
CN(/N=C(/[NH3+])[O-])C(C)(O)Br,37

isomer,energy
CC(C)(C=O)CS,0
CC1(C)CSC1O,3
C[C@@]1(CS)C[C@@H]1O,17